Computed reactions, easiest found (gas phase, no zero-point energy; reactants and products apart; closed-shell steps only)

**C=[N+](C)[O-].CC(=O)NCN**

| product | reaction energy (eV) | barrier (eV) |
|---|---|---|
| C=NC.CC(=O)[NH+]([O-])CN | 1.39 ± 0.03 | 2.53 ± 0.03 |
| C=[N+](C)NC/N=C(/C)[O-].O | 0.61 ± 0.03 | 2.58 ± 0.03 |
| C=NC.CC(=O)ONCN | 0.23 ± 0.03 | 2.69 ± 0.03 |
| C.NCN=C=O.[CH]N(C)O | 1.97 ± 0.03 | 3.65 ± 0.03 |


**C=[N+](C)[O-].NC(=O)CC(=O)O**

| product | reaction energy (eV) | barrier (eV) |
|---|---|---|
| CN(O)COC(=N)CC(=O)O | -0.01 ± 0.03 | 0.40 ± 0.03 |
| CN1COC(N)(CC(=O)O)O1 | -0.13 ± 0.03 | 0.92 ± 0.04 |
| C=NC.NC(=O)CC(=O)OO | 1.34 ± 0.03 | 2.76 ± 0.04 |
| C=NC.NOC(=O)CC(=O)O | 0.44 ± 0.03 | 2.93 ± 0.03 |


**CC(=O)NS(C)(=O)=O.O=[O+][O-]**

| product | reaction energy (eV) | barrier (eV) |
|---|---|---|
| CC(=O)N(OOO)S(C)(=O)=O | -0.46 ± 0.03 | 1.42 ± 0.09 |
| CC(=O)NS(=O)(=O)COOO | -1.67 ± 0.03 | 1.45 ± 0.09 |


**NC(=O)CB(O)O.O=[O+][O-]**

| product | reaction energy (eV) | barrier (eV) |
|---|---|---|
| NC(=O)C(OOO)B(O)O | -1.71 ± 0.03 | 1.38 ± 0.09 |


**NC(=O)CC(=O)O.O=[O+][O-]**

| product | reaction energy (eV) | barrier (eV) |
|---|---|---|
| NC(=O)CC(=O)OOOO | 0.58 ± 0.03 | 0.96 ± 0.03 |
| NC(=O)C(OOO)C(=O)O | -1.77 ± 0.03 | 1.41 ± 0.09 |


**CC(N)=O.O=[O+][O-]**

| product | reaction energy (eV) | barrier (eV) |
|---|---|---|
| CC(=N)OOOO | 0.86 ± 0.06 | 1.01 ± 0.06 |